Calculated reactions, lowest barriers found (electronic energies, gas phase; products apart; closed-shell steps only)

From CC(=S)C(=N)CCO

| product | barrier (kcal/mol) | reaction energy (kcal/mol) | kind |
|---|---|---|---|
| C=C1SC1(N)CCO | 39.1 ± 0.6 | +10.2 ± 0.6 |  |
| C=C(N)C(C)=S.C=O | 44.2 ± 0.6 | +19.9 ± 0.6 | loss of formaldehyde |
| C=C(S)C(=N)CCO | 63.2 ± 0.6 | +8.2 ± 0.6 | [1,3] hydrogen shift |
| CC1SOCCC1=N | 65.0 ± 0.6 | +2.9 ± 0.6 |  |
| C=O.CC(=N)C(C)=S | 95.8 ± 0.6 | +19.2 ± 0.6 | loss of formaldehyde |
| CC(=S)C#N.CCO | 107.8 ± 2.1 | +13.7 ± 0.6 | loss of ethanol |


From CC(CCl)C(=O)SN

| product | barrier (kcal/mol) | reaction energy (kcal/mol) | kind |
|---|---|---|---|
| C=C(C)C(=O)SN.Cl | 60.4 ± 0.6 | +16.5 ± 0.6 | loss of hydrogen chloride |
| CC(=C=O)CCl.NS | 70.7 ± 0.6 | +39.0 ± 0.6 |  |
| C/C(CCl)=C(/O)SN | 72.6 ± 0.6 | +15.0 ± 0.6 | [1,3] hydrogen shift |
| CC(Cl)CC(=O)SN | 75.7 ± 0.6 | -1.4 ± 0.6 |  |
| CC(CCl)SC(N)=O | 76.0 ± 0.7 | -17.9 ± 0.6 |  |


From CN=C=C1OCOC1CO

| product | barrier (kcal/mol) | reaction energy (kcal/mol) | kind |
|---|---|---|---|
| C/N=C/C1=COCO1.C=O | 39.7 ± 0.7 | +8.9 ± 0.7 | loss of formaldehyde |
| C/N=C1\OC[C@H]2OCO[C@H]12 | 54.0 ± 0.7 | -10.7 ± 0.7 |  |
| C=C1OCOC1=C=NC.O | 77.2 ± 0.7 | +7.3 ± 0.7 | loss of water |
| CNC#CC(CO)OC=O | 84.6 ± 0.7 | -9.5 ± 0.7 |  |